Computed reactions and their energies (electronic energies, gas phase; reactants and products apart; closed-shell steps only; machine-learned potential)

Reactions of CN1N[SiH]1C.O[C@@H]1OP[C@H]1F
1. CNN[Si@@H](C)OP[C@@H](F)C=O; reaction energy -71.5 ± 0.8 kcal/mol

Reactions of CO[C@@H](CCl)[C@H](C)O
1. COC[C@@H](Cl)[C@H](C)O; reaction energy -0.2 ± 0.6 kcal/mol
2. C=C(OC)C(C)O.Cl; reaction energy +13.9 ± 0.6 kcal/mol  (loss of hydrogen chloride)
3. C=CC(CCl)OC.O; reaction energy +16.7 ± 0.6 kcal/mol  (loss of water)
4. C/C=C(\CCl)OC.O; reaction energy +11.9 ± 0.6 kcal/mol  (loss of water)
5. C/C(O)=C\CCl.CO; reaction energy +13.7 ± 0.6 kcal/mol  (loss of methanol)
6. CO[C@H](C)[C@H](O)CCl; reaction energy 0.0 ± 0.6 kcal/mol

Reactions of N[C@@]1([C@H](O)Cl)C=CO[SiH2]1
1. Cl.NC1(C=O)C=CO[SiH2]1; reaction energy +14.5 ± 0.6 kcal/mol  (loss of hydrogen chloride)
2. NC1=CCO[SiH2]1.O=CCl; reaction energy +12.5 ± 0.7 kcal/mol
3. [NH3+]C1([C-](O)Cl)C=CO[SiH2]1; reaction energy +66.0 ± 0.6 kcal/mol  ([1,3] hydrogen shift)
4. NC1C=CO[SiH2]1.O=CCl; reaction energy +18.9 ± 0.6 kcal/mol

Reactions of C#C/N=C(\O)C#CCC
1. C=C=NC(=O)C#CCC; reaction energy -11.8 ± 0.6 kcal/mol  ([1,5] hydrogen shift)
2. C#CNC(O)=C=C=CC; reaction energy +21.0 ± 0.6 kcal/mol  ([1,5] hydrogen shift)

Reactions of CC(CN)CC#CCF
1. C=C=CCF.C=CCN; reaction energy +26.6 ± 0.6 kcal/mol
2. C=C=C=CC(C)CN.F; reaction energy +17.9 ± 0.7 kcal/mol  (loss of hydrogen fluoride)
3. C=C(C)CC#CCF.N; reaction energy +13.9 ± 0.6 kcal/mol  (loss of ammonia)
4. CC1CC=C(CF)NC1; reaction energy -35.2 ± 0.6 kcal/mol

Reactions of O=CC#CC(=O)S
1. O=CC#CC(O)=S; reaction energy +0.2 ± 0.5 kcal/mol  ([1,3] hydrogen shift)
2. C#CC=O.O=C=S; reaction energy -10.4 ± 0.5 kcal/mol
3. O=C/C=C1/SC1=O; reaction energy -10.7 ± 0.5 kcal/mol
4. O=C=C=C=C(O)S; reaction energy +19.8 ± 0.5 kcal/mol  ([1,5] hydrogen shift)

Reactions of C1=[NH+][SiH-]CO1
1. C=[SiH]NC=O; reaction energy -16.9 ± 0.3 kcal/mol  (ring opening)
2. COC=[N+]=[SiH-]; reaction energy +2.6 ± 0.3 kcal/mol

Reactions of CC[C@@](CCl)([C@@H](C)O)[C@@H](C)[SiH3]
1. CC[C@]1([C@@H](C)O)C[SiH2][C@@H]1C.Cl; reaction energy +7.1 ± 0.8 kcal/mol  (loss of hydrogen chloride)
2. C=C[C@@](CC)(CCl)[C@@H](C)[SiH3].O; reaction energy +14.3 ± 0.8 kcal/mol  (loss of water)
3. C/C=C(/[C@@H](C)O)[C@@H](C)[SiH3].CCl; reaction energy +18.4 ± 0.8 kcal/mol  (loss of chloromethane)